Calculated start, saddle point and product (gas phase, no zero-point energy; ±0.06 eV)

CC(F)C1=NOO1 → CC(F)C(=O)N=O (ring opening)

11
reactant, positions in Å
C 0.426 0.044 1.391
C -0.413 0.600 0.265
F -1.755 0.459 0.588
C -0.166 -0.088 -1.022
N 0.095 0.318 -2.215
O 0.175 -1.052 -2.614
O -0.126 -1.434 -1.214
H 0.250 -1.024 1.504
H 1.482 0.210 1.187
H 0.158 0.548 2.315
H -0.222 1.661 0.103

11
transition state, 0.69 eV above the reactant
C 0.476 0.095 1.360
C -0.454 0.569 0.266
F -1.766 0.394 0.681
C -0.251 -0.187 -0.998
N 0.138 0.247 -2.159
O 0.401 -0.947 -2.692
O -0.429 -1.498 -1.096
H 0.330 -0.967 1.539
H 1.511 0.268 1.071
H 0.263 0.646 2.271
H -0.317 1.626 0.045

11
product, -1.93 eV relative to the reactant
C 0.568 0.334 1.199
C -0.648 0.408 0.299
F -1.776 0.072 1.004
C -0.501 -0.526 -0.874
N 0.615 -0.022 -1.822
O 0.956 -0.893 -2.571
O -1.127 -1.505 -1.116
H 0.687 -0.679 1.579
H 1.464 0.619 0.649
H 0.438 1.015 2.035
H -0.776 1.419 -0.094

Bond lengths, start to saddle to product (Å; atoms in order): O6-O7 1.48, 1.88, 2.61


CCC1(O)CN1COC → CCC(=O)CNCOC

22
reactant, positions in Å
C 1.958 -1.624 1.900
C 0.916 -1.371 0.817
C 0.980 0.042 0.308
O 2.238 0.300 -0.239
C 0.218 1.129 0.968
N -0.109 0.671 -0.396
C -1.360 -0.039 -0.574
O -2.380 0.830 -0.963
C -2.177 1.363 -2.259
H 1.888 -2.647 2.268
H 2.960 -1.463 1.513
H 1.807 -0.948 2.741
H -0.081 -1.569 1.211
H 1.079 -2.045 -0.026
H 2.112 1.010 -0.873
H 0.640 2.120 1.037
H -0.480 0.856 1.753
H -1.714 -0.502 0.350
H -1.197 -0.813 -1.333
H -3.051 1.962 -2.491
H -1.282 1.983 -2.297
H -2.084 0.559 -2.995

22
transition state, 1.67 eV above the reactant
C 2.011 -1.618 2.172
C 0.971 -1.458 1.067
C 1.089 -0.097 0.457
O 2.157 0.234 -0.269
C 0.198 1.028 0.814
N -0.019 0.456 -0.546
C -1.308 -0.107 -0.887
O -2.293 0.865 -1.074
C -2.061 1.649 -2.232
H 1.969 -2.618 2.599
H 3.007 -1.450 1.769
H 1.843 -0.898 2.973
H -0.034 -1.610 1.466
H 1.147 -2.194 0.283
H 1.118 0.628 -1.022
H 0.604 2.029 0.831
H -0.640 0.847 1.478
H -1.657 -0.741 -0.072
H -1.175 -0.707 -1.791
H -2.904 2.325 -2.329
H -1.140 2.226 -2.143
H -1.999 1.015 -3.120

22
product, -0.91 eV relative to the reactant
C 2.644 -1.975 1.779
C 1.408 -1.484 1.051
C 1.263 0.018 1.091
O 2.126 0.742 1.533
C -0.043 0.614 0.593
N -0.616 -0.132 -0.516
C -1.996 0.169 -0.771
O -2.310 1.537 -0.962
C -1.796 2.049 -2.171
H 2.719 -3.059 1.714
H 3.544 -1.536 1.354
H 2.614 -1.693 2.830
H 0.489 -1.918 1.455
H 1.413 -1.786 0.001
H -0.060 -0.020 -1.353
H 0.122 1.675 0.392
H -0.747 0.553 1.427
H -2.582 -0.133 0.093
H -2.311 -0.404 -1.647
H -2.192 3.051 -2.290
H -0.703 2.102 -2.163
H -2.111 1.435 -3.021

Changing bonds at start, saddle and product (Å; atoms numbered as listed): C3-N6 1.44, 1.59, 2.48; O4-H15 0.96, 1.34, 3.70; N6-H15 2.30, 1.24, 1.01